Hydrogen transfer between molecules, calculated (electronic energies, gas phase; relative to separate molecules; products in contact; closed-shell steps only; machine-learned potential)

(reaction energy, barrier; kcal/mol)
- CCC(=N)N.OC1=NOC1S → CCC(N)=[NH2+].[O-]C1=NOC1S: -16.0 ± 0.8, -12.6 ± 0.8
- COC(S)=C=S.CS/C(N)=C/O → COC([S-])=C=S.CSC(=[NH2+])CO: -0.2 ± 0.8, 8.2 ± 0.8
- C1=CP2CN2C1.CSC(=O)C=S → C1=CP2C[N+]2=C1.CS/C(O)=C/[S-]: 22.0 ± 2.2, 40.0 ± 2.2
- NC(N)=C(O)O.NOCC(O)O → NC(=[NH2+])C(O)O.[NH-]OCC(O)O: 38.0 ± 2.2, 46.4 ± 2.2